Easiest reactions found, calculated (electronic energies, gas phase; products apart)

Reactions of C#C/C=N\C(C)(N=C)OC
→ C=N/C(C)=N/C=C=COC: barrier 196 ± 3 kJ/mol; energy change -22 ± 3 kJ/mol  ([1,5] shift of a group)


Reactions of CC/C(C(C)=O)=C(\F)NO
→ CCC(/C(F)=N/O)=C(\C)O: barrier 27 ± 3 kJ/mol; energy change -22 ± 3 kJ/mol  ([1,5] hydrogen shift)
→ CCC(=C=NO)C(C)=O.F: barrier 257 ± 3 kJ/mol; energy change 77 ± 3 kJ/mol  (loss of hydrogen fluoride)


Reactions of C/C=C/C1=C(N)CC1(N)CN
→ C=C(N)C(/C=C/C)=C(/N)CN: barrier 124 ± 3 kJ/mol; energy change -29 ± 3 kJ/mol  (ring opening)
→ C=C(N)C(/C=C/C)=C(\N)CN: barrier 178 ± 3 kJ/mol; energy change -31 ± 3 kJ/mol  (ring opening)
→ CCC=C=C(N)CC(=N)CN: barrier 239 ± 3 kJ/mol; energy change 42 ± 3 kJ/mol
→ CC/C=C1/[C@@]2(N)CN[C@]1(N)C2: barrier 271 ± 3 kJ/mol; energy change 22 ± 3 kJ/mol
→ C/C=C/C1=C(CN)CC1=N.N: barrier 280 ± 3 kJ/mol; energy change 57 ± 3 kJ/mol  (loss of ammonia)
→ C/C=C/C(C(=N)CN)=C(/C)N: barrier 367 ± 3 kJ/mol; energy change -39 ± 3 kJ/mol
→ C[C@@H]1CC2=C(N)C[C@@]2(N)CN1: barrier 455 ± 3 kJ/mol; energy change -37 ± 3 kJ/mol


Reactions of CCCOC1SCC2=C1C2
→ C=C1C[C@@]12S[C@H]2OCCC: barrier 185 ± 9 kJ/mol; energy change -53 ± 3 kJ/mol  ([1,3] shift of a group)
→ C1=C2CC2CS1.CCC=O: barrier 228 ± 3 kJ/mol; energy change -29 ± 3 kJ/mol


Reactions of C=C(N)[C@@H]1[C@H](O)N1CCl
→ C/C(N)=C\N(C=O)CCl: barrier 109 ± 3 kJ/mol; energy change -123 ± 3 kJ/mol
→ C=C(N)C(C=O)NCCl: barrier 212 ± 3 kJ/mol; energy change -61 ± 3 kJ/mol


Reactions of O=C=C1C(=O)NC1(F)C(=O)Br
→ N=C=O.O=C=C=C(F)C(=O)Br: barrier 225 ± 3 kJ/mol; energy change 94 ± 3 kJ/mol  (retro-[2+2] cycloaddition)
→ N=C(F)C(=O)Br.O=C=C=C=O: barrier 228 ± 3 kJ/mol; energy change 59 ± 3 kJ/mol  (retro-[2+2] cycloaddition)
→ N=C(C(=O)Br)C(=C=O)C(=O)F: barrier 271 ± 3 kJ/mol; energy change -72 ± 3 kJ/mol
→ O=C=C1C(O)=NC1(F)C(=O)Br: barrier 284 ± 3 kJ/mol; energy change 79 ± 3 kJ/mol  ([1,3] hydrogen shift)
→ O=C=C1C(=O)NC(=O)C1(F)Br: barrier 290 ± 3 kJ/mol; energy change -110 ± 3 kJ/mol